Isomers, calculated energies in kJ/mol (electronic energies, gas phase; best shapes found; ±3 kJ/mol)

C[C@@H]1[C@@H](CO)C=N[C@@H]1CN  0
N=CC(CO)C/C=C/CN  68
C=CC(CN)N/C=C\CO  98
C[C@@H]1NC[C@@H]1N/C=C\CO  125
C=C[C@@H](CN)NC[C@@H]1CO1  159